Isomers by computed energy, kcal/mol (electronic energies, gas phase; best shapes found; from a machine-learned potential, ±0.7 kcal/mol)

CC1(Cl)NOCC(=N)C1=O  0
C/C(Cl)=N/OCC(=N)C=O  4
C=C(N)C(=O)C(C)(Cl)N=O  13
C/C(Cl)=N/OCC(N)=C=O  15
C=C(Cl)NOCC(N)=C=O  31
C[C@@](Cl)(N=O)[C@]1(N)CC1=O  39